Isomers, calculated energies in kcal/mol (gas phase, electronic energies; best shapes found; machine-learned potential)

C/C=C1\OCC(=O)C1C < C/C=C1\OC=CC1(C)O < C=CC1=C(C)C(O)CO1 < C=C1/C(=C/C)OCC1O < C=CO/C(=C\C)C(C)=O < CCC1=C(C)OC=CO1 < C/C=C1\OC[C@@H]2O[C@]12C < C=CC(=O)[C@@]1(C)O[C@H]1C < C/C=C1\OCC=[O+][C-]1C
0.0, 8.5 ± 0.4, 8.9 ± 0.4, 12.9 ± 0.4, 16.7 ± 0.4, 18.8 ± 0.4, 20.4 ± 0.4, 22.2 ± 0.4, 56.4 ± 0.4

CN1NCC(N)C1=O < C=NC(=O)C(N)CN < CN1NCC(N)=C1O < CN1N2C[C@@H](N)[C@@]12O < CN([C]O)NCC=N
0.0, 0.3 ± 0.6, 24.6 ± 0.6, 47.5 ± 0.6, 55.9 ± 0.6

CC([O-])(O)Cc1cccs1 < CC(O)(O)Cc1[c-]ccs1 < CC(O)(O)[CH-]c1cccs1 < CC1(O)C/C(=C\C=C/[S-])O1 < CC(O)(O)Cc1c[c-]cs1 < [CH2-]C(O)(O)Cc1cccs1
0.0, 15.6 ± 0.7, 15.8 ± 0.7, 18.9 ± 0.7, 25.6 ± 0.7, 34.5 ± 0.7

CC(N)NCC(N)=S < CC(N)NCC(=N)S < CC(N)N/C=C(/N)S
0.0, 13.4 ± 0.6, 17.1 ± 0.6